Isomers by computed energy, kcal/mol (gas phase, no zero-point energy; best shapes found)

C=C1CCSCC1F  0.0
C=C(F)C1CCSC1  0.8 ± 0.6
FCC1=CCSCC1  1.0 ± 0.6
C=C1CCSC1CF  3.4 ± 0.6
C=C(F)C(=C)CCS  15.8 ± 0.6
C=CC(=C)C(F)CS  17.1 ± 0.6

---

CCOC1=NNC1C  0.0
C/C=C(/N=N)OCC  2.9 ± 0.6
CCOC1N=[NH+][C-]1C  36.7 ± 0.6
CCOC1=[NH+][N-]C1C  38.8 ± 0.6

---

COC1CCC=C1N  0.0
COC1CCCC1=N  0.1 ± 0.6
C[OH+][CH-]CCC=C=N  107.3 ± 0.6

---

CC1=CCCC1Cc1ccccc1  0.0
CC1=CC[C@@H]2[C@@H]3C=CCC=C3C[C@H]12  17.6 ± 0.5
C[C@@]12[C@@H]3C=C[C@H]4C(=C3)C[C@@H]1CC[C@H]42  62.0 ± 0.6

---

C[C@@H](CBr)[C@@H]1OC(=O)C=C1F  0.0
C/C(=C\C(F)=C/C(=O)O)CBr  3.9 ± 0.8
CC(CBr)c1oc(O)cc1F  16.4 ± 0.8
C[C@@H](CBr)C(=O)[C@@H](F)C=C=O  22.3 ± 0.8
CC(CBr)/C(O)=C(\F)C=C=O  30.0 ± 0.8
C[C@@H](CBr)[C@@H]1OC(O)=C=C1F  54.3 ± 0.8

---

CC(=O)CC1C=CCC1  0.0
C=C1C[C@@H]2CC[C@@H](C2)O1  2.5 ± 0.4
C=C/C=C(\C)CC(C)=O  11.8 ± 0.4
C[C@@]1(O)C[C@@H]2CC=C[C@@H]21  11.9 ± 0.4